[R]CC(=N)OCCCl: computed barriers for 5 substituents R (gas phase, no zero-point energy; products apart; closed-shell steps only; lowest routes found; ±0.6 kcal/mol)

R = carbamoyl: N=C(CC(N)=O)OCCCl → N#CCC(N)=O.OCCCl

| R | barrier relative to R = H (kcal/mol) | reaction energy (kcal/mol) |
|---|---|---|
| chloromethyl | -1 | 12 |
| methylthio | -1 | 13 |
| H | 0 | 10 |
| mercapto | 1 | 14 |
| carbamoyl | 3 | 13 |
(R = H: 66 kcal/mol)